Lowest calculated barriers found (gas phase, no zero-point energy; relative to separate molecules; products apart, ions in contact; closed-shell steps only; from a machine-learned potential, ±3 kJ/mol)

CCB(CF)C(C)=S

| product | barrier (kJ/mol) | reaction energy (kJ/mol) |
|---|---|---|
| CC[B-](C)(C#[S+])CF | 113 | 78 |
| C=C=S.CCBCF | 208 | 166 |
| C=C(S)B(CC)CF | 248 | 16 |

BC(N)=C=N.CC1(O)CC=N1

| product | barrier (kJ/mol) | reaction energy (kJ/mol) |
|---|---|---|
| B[C@@](N)(C#N)[C@H]1C[C@](C)(O)N1 | -7 | -154 |

COC1(O)C[NH+]=C(C)O1

| product | barrier (kJ/mol) | reaction energy (kJ/mol) |
|---|---|---|
| COC(=O)C/[NH+]=C(/C)O | 30 | -40 |
| CC1=[NH+]CC(=O)O1.CO | 195 | 34 |
| C/[O+]=C(\O)C/N=C(/C)O | 438 | 109 |

C=C(Cl)C(/C=C\F)PC

| product | barrier (kJ/mol) | reaction energy (kJ/mol) |
|---|---|---|
| C/C(Cl)=C\C=C/F.C=P | 179 | 99 |
| C=C(Cl)/C=C/CF.C=P | 200 | 114 |
| C=C=C(/C=C\F)PC.Cl | 287 | 112 |
| C#CCl.CP/C=C/CF | 352 | 200 |
| C=C(Cl)[C@@H]1C[C@H](F)CP1 | 386 | -83 |

C=CC(C)(O)ONC

| product | barrier (kJ/mol) | reaction energy (kJ/mol) |
|---|---|---|
| C=CC(C)(O)O.C=N | 250 | -71 |
| CNO[C@@]1(C)O[C@@H]1C | 312 | 46 |
| C=C=C(C)O.CNO | 321 | 153 |
| C.C=CC(=O)ONC | 371 | -9 |

C=C/C(C#N)=C(\C=C)CF

| product | barrier (kJ/mol) | reaction energy (kJ/mol) |
|---|---|---|
| N#CC1=CCCC=C1CF | 127 | -83 |

C=CC(C)(C)SCC=N

| product | barrier (kJ/mol) | reaction energy (kJ/mol) |
|---|---|---|
| CC1(C)CCNC=CS1 | 202 | -47 |
| C=S.CC(C)=CCC=N | 248 | 107 |
| C=CC(C)(C)S/C=C/N | 361 | 1 |
| CC1(C)CCN=CCS1 | 376 | -50 |
| C#N.C=CC(C)(C)SC | 431 | 37 |

CC(S)CC=S.NC(=S)CCS

| product | barrier (kJ/mol) | reaction energy (kJ/mol) |
|---|---|---|
| CC(S)CCSS/C(N)=C/CS | 85 | -61 |
| N[C@@](S)(CCS)C[C@H](S)CC=S | 314 | 4 |
| CC(CC=S)SC(N)=S.CCS | 355 | -10 |